Easiest calculated reactions found for COCC(=O)SC, by partner (gas phase, no zero-point energy; reactants and products apart; closed-shell steps only; from a machine-learned potential)

barrier and reaction energy in kcal/mol
methanethiol → COCC(O)(SC)SC   39.1 ± 0.6   -3.9 ± 0.6
ethanol → CCOC(=O)COC.CS   40.5 ± 0.7   -4.6 ± 0.7
isoprene → C=CC(C)(C)O/C(=C/OC)SC   43.1 ± 2.2   +8.9 ± 0.8
2-methoxybutadiene → C=C=C(CC(O)(COC)SC)OC   48.6 ± 0.9   +11.7 ± 0.9
phosphine → COCC(O)(P)SC   52.0 ± 0.6   -2.2 ± 0.6
formonitrile oxide → CSC(=O)COC/C=N\O   55.1 ± 0.8   -33.5 ± 0.7